Isomers, calculated energies in kcal/mol (electronic energies, gas phase; best shapes found; ±0.4 kcal/mol)

isomer,energy
CC1CCC(O)=CC1=O,0.0
CC1CCC(=O)C=C1O,0.9
CCC(C)C(O)=C=C=O,34.0
CCCCC(O)=C=C=O,35.7
CC1CCC(O)=C=C1O,46.8
C/C=C\CC(O)=C=CO,56.7